Loss of methanethiol: 9 computed examples (gas phase, electronic energies; products apart; closed-shell steps only; ±0.6 kcal/mol)

(reaction energy, barrier; kcal/mol)
- CSCCC(C)CN → C=CC(C)CN.CS: 22, 70
- CO[C@H](C)[C@@](N)(O)CS → COC(C)C(N)=O.CS: 0, 73
- CSC1(C)CC=CN1 → CS.Cc1ccc[nH]1: -2, 43
- CNC(=O)C(O)SC → CNC(=O)C=O.CS: 19, 49
- CO/C=N\C(N)SC → CO/C=N\C=N.CS: 17, 41
- CSC(O)C(C)C → CC(C)C=O.CS: 14, 48
- COC/C=C(/CSC)SS → C=C(/C=C/OC)SS.CS: 17, 73
- CSC1(C)CC=CN1 → CC1=NC=CC1.CS: 12, 43
- C=CC(O)CCSC → C=CC(O)C=C.CS: 25, 77